Easiest reactions found, calculated (electronic energies, gas phase; products apart; closed-shell steps only)

Reactions of CCC/C(C)=C(\O)OC
  CCCC(C)=C=O.CO   barrier 43.2 ± 0.4 kcal/mol, energy change 14.2 ± 0.4 kcal/mol  (loss of methanol)
  C=C(C)C(=O)OC.CC   barrier 57.0 ± 0.4 kcal/mol, energy change -7.1 ± 0.4 kcal/mol  (loss of ethane)

Reactions of CPCC(SC)C(F)=C(C)C
  C=S.CPC/C=C(\F)C(C)C   barrier 42.5 ± 0.8 kcal/mol, energy change 25.4 ± 0.8 kcal/mol
  C=C(C)/C(F)=C/CPC.CS   barrier 50.4 ± 0.8 kcal/mol, energy change 19.5 ± 0.8 kcal/mol  (loss of methanethiol)
  C=C(C)/C(F)=C\CPC.CS   barrier 59.4 ± 2.1 kcal/mol, energy change 23.7 ± 0.8 kcal/mol  (loss of methanethiol)

Reactions of OC/C=C\CO
  O=C/C=C\CO.[H][H]   barrier 68.2 ± 0.2 kcal/mol, energy change 22.1 ± 0.2 kcal/mol  (loss of hydrogen)
  O=CCCCO   barrier 74.1 ± 0.2 kcal/mol, energy change -14.2 ± 0.2 kcal/mol
  O/C=C/CCO   barrier 76.1 ± 0.3 kcal/mol, energy change -4.9 ± 0.2 kcal/mol  ([1,3] hydrogen shift)
  C=C=CCO.O   barrier 78.9 ± 0.2 kcal/mol, energy change 21.4 ± 0.3 kcal/mol  (loss of water)